Substitution at carbon: 9 computed examples (gas phase, no zero-point energy; relative to the pair in contact; products in contact; closed-shell steps only; machine-learned potential, ±2 kJ/mol)

barrier, reaction energy in kJ/mol
CC(=O)OC#N.[Br-] → CC(=O)Br.N#C[O-]: 35, +5
CSC#N.O=P([O-])(O)O → COP(=O)(O)O.N#C[S-]: 109, -24
CS(=O)(=O)C#N.[Cl-] → CS(=O)[O-].N#CCl: 111, +55
CCC#N.C[O-] → CCOC.[C-]#N: 141, -22
C=CCC#N.C=C[O-] → C=CCOC=C.[C-]#N: 180, +52
C=[O+]C.N#CCC#N → C=O.C[N+]#CCC#N: 224, -21
CN(C)C#N.[N-]=[N+]=[N-] → C[N-]C.N#CN=[N+]=[N-]: 249, +173
N#Cc1ccco1.[Br-] → Brc1ccco1.[C-]#N: 311, +195
CC#CC#N.[Cl-] → N#CCl.[C-]#CC: 345, +284